Computed reactions, easiest found (electronic energies, gas phase; reactants and products apart; closed-shell steps only)

product, barrier, reaction energy (kcal/mol)

From C=C1C[C@@H](N)B(C)[C@H]1C
C=CC(=C)CC(N)BC	29 ± 1	22 ± 1
C=C(CC=N)C(C)BC	40 ± 1	17 ± 1
C=C(C)C(C)B(C)C=N	97 ± 1	11 ± 1

---

From ClOPCBr.FC1=CCBC1
FC1(P(CBr)OCl)CBCC1	45 ± 1	-22 ± 1

---

From C[C@@]1([C@H](F)NO)CN1
CC1(/C=N/O)CN1.F	47 ± 1	4 ± 1
CC1(C(=N)F)CN1.O	67 ± 1	-32 ± 1
C[C@@]1([C@H](F)NO)[CH-][NH2+]1	69 ± 1	47 ± 1
C[C@]1(N)CON[C@H]1F	71 ± 2	-18 ± 1
C/N=C(/C)C(F)NO	73 ± 1	-6 ± 1
C[C@@]1(N[C@@H](O)F)CN1	89 ± 1	-37 ± 1

---

From C=CC[B-]1(CN)O[N+]1(C)C
C=CCB(OCN)N(C)C	47 ± 2	-58 ± 1
C=CC[B-](O)(CN)[N+](=C)C	61 ± 1	-36 ± 1
C[N+]1(C)O[B-]12CCCNC2	62 ± 1	-12 ± 1
C[N+]12CCCC[B-]1(CN)O2	102 ± 1	-17 ± 1

---

From CC#CC#N.O=C1COOC1
C=C=C(C#N)C1(O)COOC1	36 ± 1	-9 ± 1
C/C(=C\C#N)OC1=COOC1	42 ± 1	-17 ± 1
CC#CC(=N)OC1=COOC1	43 ± 1	8 ± 1
CC1=C=C=NC2(COOC2)O1	46 ± 1	38 ± 1

---

From N[C@@]12CC[C@@H]1C(=S)C(=S)O2
[NH2+]=C1CCC1C(=S)C([O-])=S	24 ± 1	22 ± 1

---

From C[C@](N)(F)[C@]1(C)CS1
CC(=N)C1(C)CS1.F	42 ± 1	16 ± 1
C=C(N)C1(C)CS1.F	47 ± 1	20 ± 1
C=C(CS)C(C)(N)F	59 ± 1	7 ± 1
CCC(=S)C(C)(N)F	72 ± 2	6 ± 1
C=C(F)C1(C)CS1.N	82 ± 1	28 ± 1
CC(=N)F.CC1CS1	107 ± 1	20 ± 1

---

From CCc1c[nH]cn1.N#CC(=O)CO
CCC1(C(=N)C(=O)CO)C=NC=N1	42 ± 1	0 ± 1
CCc1cn(C(O)(C#N)CO)cn1	44 ± 1	-11 ± 1
CCC1=NC(C(=N)C(=O)CO)N=C1	53 ± 1	-2 ± 1